Calculated reactions, lowest barriers found (electronic energies, gas phase; products apart; ±0.7 kcal/mol)

# CCOC(N)(NC)C(F)=S

| product | barrier (kcal/mol) | reaction energy (kcal/mol) | kind |
|---|---|---|---|
| CCO/C(N)=N/C.FC=S | 40.9 | 5.8 |  |
| CCNC.NC(=O)C(F)=S | 69.0 | -3.9 |  |
| C=C.CNC(N)(O)C(F)=S | 71.0 | 16.8 | loss of ethylene |